Isomers, calculated energies in kcal/mol (gas phase, electronic energies; best shapes found)

C=C1C[C@@]2(C)CC[C@@H]1C=N2  0.0
C=C1CC2(C)CCC=CN12  19.5 ± 0.7
C#CCC1(C)CCC=CN1  30.7 ± 0.7
C#CCC(=C)CCCC=N  49.7 ± 0.7

---

CC(=O)[BH2-]C1C[NH+]1C  0.0
B[C@@](C)(O)[C@@H]1CN1C  13.9 ± 0.6
[BH3-]CC(=[OH+])C1CN1C  24.9 ± 0.6

---

C=CC(=O)/C(Cl)=C\O  0.0
C=CC(=O)/C(Cl)=C/O  4.0 ± 0.6
C=CC1=C(Cl)C(O)O1  28.3 ± 0.6

---

CN(Cc1ccc(N)cc1)[N+](=O)[O-]  0.0
C/N=[N+](\[O-])OCc1ccc(N)cc1  12.3 ± 0.9
CO/[N+]([O-])=N/Cc1ccc(N)cc1  14.2 ± 0.9
CN(CC1=CC=C(N)[C@@H]2O[C@H]12)N=O  17.4 ± 0.9

---

FC/C(=[O+]/C=[BH-]/Cl)[SiH2]Cl  0.0
FC[C@@]1(Cl)O[C@@H](BCl)[SiH2]1  1.2 ± 0.6
FCC1(Cl)[O+]=C[BH-](Cl)[SiH2]1  12.1 ± 0.6

---

CNCON=O  0.0
CN(C)[N+](=O)[O-]  11.4 ± 0.4
C/N=[N+](\[O-])OC  23.9 ± 0.4

---

C=C(C)[C@@H]1CC(=O)[C@H](C)S1  0.0
CC1=CCC(=O)C(C)SC1  0.9 ± 0.7
C=C1CS[C@@H](C)[C@]2(O)C[C@H]12  22.0 ± 0.7
C/C=C(/O)C/C=C(/C)C=S  24.4 ± 0.7

---

C/C(C=C=O)=N/CO  0.0
CC(=C=CO)/N=C/O  15.4 ± 0.6
C/C(C#CO)=N/CO  32.7 ± 0.6
C=C(C#CO)NCO  36.8 ± 0.6
CC(=C\[C]O)/N=C/O  39.5 ± 0.6

---

C[C@@]1(CN)C[C@](Cl)(C=O)CO1  0.0
CC1(CN)CC(Cl)=COCO1  13.4 ± 0.8
C=C(Cl)COCOC(=C)CN  33.6 ± 0.8

---

C=C(C)c1sccc1C  0.0
C=C1CC(=C)C(C)C1=S  19.7 ± 0.6
C#CC(C)C(=S)C(=C)C  51.8 ± 0.6
C#CC1(C)SC1=C(C)C  55.9 ± 0.6
C=C(C)C1SC=C=C1C  74.2 ± 2.1